Easiest reactions found, calculated (electronic energies, gas phase; products apart; closed-shell steps only)

Start: CCC1=CNCN1O

| product | reaction energy (kcal/mol) | barrier (kcal/mol) | kind |
|---|---|---|---|
| CCC1=NCNC1O | -43.2 ± 0.6 | 26.1 ± 0.6 | [1,3] shift of a group |
| CCc1c[nH]cn1.O | -54.0 ± 0.6 | 27.4 ± 0.6 | loss of water |
| CCC1=[N+]([O-])CNC1 | -4.5 ± 0.6 | 65.4 ± 0.6 | [1,4] hydrogen shift |


Start: CN(/C=C\C1CO1)Cc1ccc(N)cc1

| product | reaction energy (kcal/mol) | barrier (kcal/mol) | kind |
|---|---|---|---|
| CC(=O)/C=C\N(C)Cc1ccc(N)cc1 | -34.5 ± 1.1 | 61.2 ± 2.3 |  |


Start: CC(=O)[Si]1(C)CCN1

| product | reaction energy (kcal/mol) | barrier (kcal/mol) | kind |
|---|---|---|---|
| C=C.CC(=O)[Si](C)=N | 42.6 ± 0.6 | 55.5 ± 0.6 | retro-[2+2] cycloaddition |
| C=C(O)[Si]1(C)CCN1 | 4.0 ± 0.6 | 65.7 ± 0.6 | [1,3] hydrogen shift |
| CC(=O)[Si]1(C)[CH-]C[NH2+]1 | 46.8 ± 0.6 | 76.1 ± 0.6 | hydrogen shift |
| CC(=O)[SiH](C)CC=N | 13.7 ± 0.6 | 76.3 ± 0.6 |  |